Computed reactions, easiest found (gas phase, no zero-point energy; products apart; closed-shell steps only; from a machine-learned potential)

Reactions of C[C@H]1CCC[C@@H](C)P1[SiH3]

| product | barrier (kcal/mol) | reaction energy (kcal/mol) |
|---|---|---|
| C=CCCCC(C)P[SiH3] | 84.3 ± 0.7 | 26.5 ± 0.6 |


Reactions of CC[C@]1(N)OCC[C@@H]1C

| product | barrier (kcal/mol) | reaction energy (kcal/mol) |
|---|---|---|
| CCC(=N)C(C)CCO | 51.8 ± 0.6 | 7.0 ± 0.6 |
| CCCCOC(=N)CC | 94.3 ± 0.6 | 3.3 ± 0.6 |
| CC.CC1CCOC1=N | 98.9 ± 2.1 | 8.4 ± 0.6 |


Reactions of C=NC(=C)C(=C)Br

| product | barrier (kcal/mol) | reaction energy (kcal/mol) |
|---|---|---|
| C=C(Br)C1=NCC1 | 38.5 ± 0.5 | 1.6 ± 0.5 |
| C=NC1=C(Br)CC1 | 41.4 ± 0.5 | 4.6 ± 0.5 |
| C#[N+][C-](C)C(=C)Br | 57.4 ± 0.5 | 25.0 ± 0.5 |
| Br.C#CC(=C)N=C | 72.6 ± 0.5 | 31.8 ± 0.5 |


Reactions of CS[C@]1(O)[C@@H](C)[C@@H]1O

| product | barrier (kcal/mol) | reaction energy (kcal/mol) |
|---|---|---|
| C/C=C(\O)C=O.CS | 45.4 ± 0.6 | -5.8 ± 0.6 |
| CS.C[C@@H]1C(=O)[C@H]1O | 53.6 ± 0.6 | 30.1 ± 0.6 |
| CSC(=O)C(C)CO | 62.0 ± 2.1 | -30.5 ± 0.6 |
| C=CC(O)(CO)SC | 64.2 ± 0.6 | -9.9 ± 0.6 |
| CSC1=C(O)C1C.O | 81.7 ± 0.6 | 33.5 ± 0.6 |


Reactions of NOC(=O)NC(=O)O

| product | barrier (kcal/mol) | reaction energy (kcal/mol) |
|---|---|---|
| O=C1NC(O)(O)NO1 | 46.3 ± 0.6 | 8.6 ± 0.6 |
| NOC(=O)N=C(O)O | 48.7 ± 0.6 | 7.5 ± 0.6 |
| NO/C(O)=N\C(=O)O | 50.0 ± 0.6 | 17.6 ± 0.6 |
| NOC(=O)N=C=O.O | 56.5 ± 0.6 | 23.1 ± 0.6 |


Reactions of CN[C@]1(O)OC[C@@H]1N(C)O

| product | barrier (kcal/mol) | reaction energy (kcal/mol) |
|---|---|---|
| CNC(=O)C(CO)N(C)O | 24.7 ± 0.7 | -24.0 ± 0.7 |
| C/N=C(\O)C(CO)N(C)O | 37.1 ± 0.7 | -10.8 ± 0.7 |
| C=O.CN/C(O)=C\N(C)O | 37.2 ± 0.7 | 23.0 ± 0.7 |
| C=N[C@H]1CO[C@@]1(O)NC.O | 66.2 ± 0.7 | -19.1 ± 0.7 |